Calculated reaction path (gas phase, no zero-point energy; ±0.03 eV)

N/C=C1/CCCO1 → NC1CCCC1=O ([1,3] shift of a group)

Reactant (Å):
N 0.02 0.53 -2.78
C 0.54 -0.26 -1.74
C 0.22 -0.09 -0.45
C 0.61 -0.90 0.75
C -0.50 -0.52 1.74
C -0.76 0.93 1.34
O -0.61 0.95 -0.08
H 0.70 0.74 -3.49
H -0.38 1.39 -2.42
H 1.15 -1.10 -2.03
H 0.65 -1.97 0.54
H 1.58 -0.58 1.14
H -0.21 -0.61 2.78
H -1.39 -1.12 1.56
H -0.03 1.60 1.79
H -1.77 1.28 1.57

Transition state (Å), 2.21 eV above it:
N 0.46 0.70 -2.73
C 0.82 -0.05 -1.65
C -0.09 -0.22 -0.60
C 0.24 -1.06 0.60
C -0.49 -0.46 1.83
C -0.74 0.99 1.70
O -1.17 0.42 -0.58
H 1.17 1.04 -3.35
H -0.36 1.26 -2.60
H 1.75 -0.59 -1.70
H -0.11 -2.09 0.46
H 1.32 -1.11 0.74
H 0.11 -0.68 2.71
H -1.45 -0.97 1.97
H 0.05 1.66 1.40
H -1.67 1.43 2.04

Product (Å), at -0.61 eV:
N -0.16 1.46 -1.70
C 0.39 0.43 -0.84
C -0.47 -0.83 -0.72
C -0.14 -1.48 0.60
C -0.07 -0.24 1.51
C 0.58 0.86 0.63
O -1.31 -1.16 -1.52
H -0.97 1.88 -1.25
H -0.51 1.01 -2.55
H 1.34 0.10 -1.24
H -0.85 -2.25 0.89
H 0.86 -1.92 0.53
H 0.50 -0.42 2.42
H -1.08 0.05 1.80
H 1.63 0.97 0.87
H 0.11 1.83 0.81

Bond lengths, start to saddle to product (Å; atoms in order): C6–O7 1.43, 2.38, 3.51; C2–C6 3.54, 3.84, 1.54


O=c1[nH]scc1Cl → Oc1nscc1Cl ([1,3] hydrogen shift)

Reactant (Å):
O 1.42 -1.24 1.06
C 0.73 -0.50 0.40
N 1.21 0.43 -0.50
S 0.07 1.37 -1.32
C -1.19 0.56 -0.48
C -0.74 -0.38 0.37
Cl -1.69 -1.37 1.37
H 2.19 0.55 -0.67
H -2.22 0.82 -0.68

Transition state (Å), 1.88 eV above it:
O 1.64 -1.00 0.83
C 0.68 -0.37 0.29
N 1.18 0.51 -0.57
S 0.02 1.42 -1.36
C -1.23 0.60 -0.52
C -0.75 -0.34 0.34
Cl -1.69 -1.35 1.35
H 2.20 -0.08 -0.08
H -2.27 0.85 -0.70

Product (Å), at -0.21 eV:
O 1.50 -0.98 0.82
C 0.70 -0.18 0.11
N 1.17 0.69 -0.75
S -0.10 1.50 -1.44
C -1.31 0.67 -0.58
C -0.72 -0.24 0.24
Cl -1.52 -1.31 1.30
H 2.41 -0.77 0.57
H -2.36 0.86 -0.71

Changing bonds at start, saddle and product (Å; atoms numbered as listed): N3–H8 1.01, 1.28, 2.33; O1–H8 2.60, 1.42, 0.96


O=C(O)N(CCO)c1ccc(Cl)cc1 → OC1(O)OCCN1c1ccc(Cl)cc1

Reactant (Å):
O -1.47 -1.78 1.28
C -1.00 -0.64 1.81
O -1.45 -0.16 2.84
N 0.02 -0.11 1.09
C 0.29 -0.53 -0.24
C 1.43 -1.29 -0.50
C 1.72 -1.67 -1.81
C 0.87 -1.29 -2.83
Cl 1.23 -1.77 -4.46
C -0.27 -0.53 -2.58
C -0.55 -0.15 -1.28
C 0.56 1.17 1.54
C -0.19 2.36 0.97
O -1.59 2.25 1.14
H -2.18 -2.06 1.86
H 2.07 -1.58 0.31
H 2.60 -2.27 -2.03
H -0.91 -0.25 -3.40
H -1.43 0.45 -1.06
H 0.51 1.18 2.63
H 1.61 1.22 1.25
H 0.20 3.27 1.43
H -0.01 2.44 -0.11
H -1.75 1.82 1.98

Transition state (Å), 1.99 eV above it:
O -1.88 -1.19 1.03
C -1.12 -0.27 1.61
O -1.45 0.09 2.84
N 0.13 -0.14 1.13
C 0.39 -0.57 -0.22
C 1.51 -1.34 -0.45
C 1.83 -1.73 -1.75
C 1.00 -1.34 -2.79
Cl 1.38 -1.83 -4.41
C -0.13 -0.56 -2.56
C -0.43 -0.17 -1.27
C 0.67 1.18 1.48
C -0.38 2.20 0.96
O -1.64 1.67 1.18
H -2.66 -1.28 1.59
H 2.13 -1.64 0.38
H 2.70 -2.34 -1.95
H -0.75 -0.27 -3.39
H -1.31 0.44 -1.06
H 0.77 1.24 2.56
H 1.65 1.29 1.01
H -0.23 3.14 1.50
H -0.21 2.40 -0.10
H -1.68 1.08 2.52

Product (Å), at 0.82 eV:
O -2.23 -0.55 0.92
C -1.27 0.27 1.47
O -1.33 0.24 2.86
N 0.09 -0.07 1.13
C 0.33 -0.56 -0.20
C 1.45 -1.36 -0.37
C 1.81 -1.83 -1.63
C 1.01 -1.51 -2.72
Cl 1.45 -2.09 -4.29
C -0.12 -0.73 -2.57
C -0.46 -0.24 -1.31
C 0.78 1.21 1.37
C -0.26 2.24 0.89
O -1.52 1.57 0.99
H -2.26 -1.33 1.47
H 2.05 -1.62 0.49
H 2.68 -2.45 -1.76
H -0.73 -0.49 -3.43
H -1.34 0.37 -1.19
H 0.97 1.32 2.43
H 1.71 1.26 0.82
H -0.28 3.14 1.51
H -0.11 2.52 -0.15
H -2.11 0.76 3.10

Changing bonds at start, saddle and product (Å; atoms numbered as listed): O14–H24 0.96, 1.47, 2.33; C2–O14 3.02, 2.05, 1.40; O3–H24 2.18, 1.06, 0.96